Isomers, calculated energies in kcal/mol (electronic energies, gas phase; best shapes found; machine-learned potential, ±0.6 kcal/mol)

NC1(NBO)COC1 < COCC(=N)[NH+]1[BH2-]O1 < NC1([NH+]2[BH2-]O2)COC1 < [NH3+]C1(N2[BH2-]O2)COC1 < NC12C[O+]([BH2-][NH+]1[O-])C2
0.0, 73.2, 80.0, 110.0, 110.5